Isomers by computed energy, kJ/mol (gas phase, no zero-point energy; best shapes found)

CC/N=C(\CF)C(S)CC  0
CCNC(C=S)(CC)CF  21 ± 3
CCN[C@@]1(CF)[C@H](C)[C@H]1S  44 ± 3

C=CC(C)S(=O)OSC  0
C=CC(S(C)=O)S(C)=O  44 ± 3
C=C[C-](S(C)=O)[S+](C)O  123 ± 3
C=CC(S(C)=O)[S+]([CH2-])O  152 ± 3

OC1=NCC=C1Cl  0
O=C=C(Cl)C1CN1  183 ± 2
OC1=N[C@@H]2C[C@]12Cl  197 ± 2
OC1=C(Cl)C2CN12  250 ± 2
OC12CN1C=C2Cl  263 ± 2
C=[N+]1[CH-]C(Cl)=C1O  380 ± 2

CC[SiH]1CC=CN1  0
CC[SiH]1CCC=N1  7 ± 2
CC[SiH2]CCC#N  68 ± 2
CC[Si]1=[NH+][CH-]CC1  146 ± 2
C/C=[SiH]\N=C/CC  196 ± 2

O=C=C[SiH2]CC=O  0
O=C1O[C@@H]2C[SiH2][C@H]12  21 ± 2
OC1=C2[SiH2]CC2O1  196 ± 2

C[C@@H](C#N)C1=NC[C@H](F)C1  0
C/C(C#N)=C1/NCCC1F  3 ± 3
C[C@@H](C#N)C1=NCC[C@@H]1F  11 ± 3
C[C@@H](C#N)[C@@H]1N2CC[C@@]12F  166 ± 3

C=CC(CC)S(C)=O  0
C=C[C-](CC)[S+](C)O  98 ± 2
C=CC(CC)[S+]([CH2-])O  117 ± 2

C/C=C1\[C@@H](O)C[C@](C)(Br)[C@H]1C  0
C/C=C(\C=O)C(C)C(C)(C)Br  21 ± 3
C/C=C/[C@H](C)[C@@](C)(Br)CC=O  45 ± 3

C/C=C\O[SiH3]  0
O=CCC[SiH3]  58 ± 1
O/C=C\C[SiH3]  89 ± 1
C=CC(O)[SiH3]  122 ± 1
OCC1C[SiH2]1  143 ± 1

NC/C=C/C[SiH3]  0
NCCC1C[SiH2]1  45 ± 2
[SiH3]CCC1CN1  46 ± 2
[NH3+]C/[C-]=C/C[SiH3]  292 ± 2